Calculated reaction energies (gas phase, no zero-point energy; relative to separate molecules; products apart, ions in contact; closed-shell steps only)

reaction, reaction energy (kcal/mol)
CC(C)C(C)(O)C1=CSCC1>>C=C[C@H](C=S)[C@@](C)(O)C(C)C  22 ± 1
CC(C)C(C)(O)C1=CSCC1>>C.CC(C)C(=O)C1=CSCC1  3 ± 1
CC(C)C(C)(O)C1=CSCC1>>CC(=O)C1=CSCC1.CCC  6 ± 1
CC(C)C(C)(O)C1=CSCC1>>C[C@H]1C[C@@]2(CCSC2)[C@]1(C)O  3 ± 1
CC(C)C(C)(O)C1=CSCC1>>C[C@H]1CC=C(CCS)[C@]1(C)O  2 ± 1
C#C/C=C(\C)[C@H](C)[C@H](C)O>>C=C=CC(=C)[C@H](C)[C@H](C)O  1 ± 1
C#C/C=C(\C)[C@H](C)[C@H](C)O>>C#C/C=C(\C)CC.CC=O  14 ± 1
C#C/C=C(\C)[C@H](C)[C@H](C)O>>C.C#C/C=C(\C)C(C)C=O  12 ± 1
Cl/C=C\C1CN1.FC(CS)CS>>F[C@H](CS)CS[C@@H](CCl)[C@H]1CN1  -22 ± 1
O=C=C=C(F)C1CC1>>O=C=C1CCC=C1F  -27 ± 1
O=C=C=C(F)C1CC1>>F.O=C=C=C=C1CC1  33 ± 1
O=C=C=C(F)C1CC1>>O=C=C=C=CCCF  6 ± 1
O=C=C=C(F)C1CC1>>OC#C[C@]1(F)[C@H]2C[C@H]21  42 ± 1
O=C=C=C(F)C1CC1>>O=C1C=C(F)[C@H]2C[C@@H]12  -31 ± 1
C=CC1=CO1>>C=CC=C=O  -68 ± 1
C/C(F)=C\O.O=C=C1CC1O>>C[C@](F)(C=O)C(=O)[C@H]1C[C@@H]1O  -49 ± 1
C/C(F)=C\O.O=C=C1CC1O>>C[C@](F)(C=O)[C@@]1(C=O)C[C@@H]1O  -45 ± 1
C/C(F)=C\O.O=C=C1CC1O>>C=C(F)[C@H](O)C(=O)[C@H]1C[C@H]1O  -43 ± 1
C/C(F)=C\O.O=C=C1CC1O>>C[C@H](F)[C@H](O)C(=O)C1=C(O)C1  -26 ± 1
CCN(S)C(C)C(=O)N=S>>C/C=[N+](/S)CC.O=C=N[S-]  5 ± 2
CC1=CC(=O)C1Cl>>C/C(C=C=O)=C\Cl  2 ± 1
CC1=CC(=O)C1Cl>>CC1=CC(O)=C1Cl  48 ± 1
CC1=CC(=O)C1Cl>>C=C1C=C(O)C1Cl  15 ± 1